Computed reactions, easiest found (gas phase, electronic energies; products apart; machine-learned potential, ±0.03 eV)

CCCC(O)=C=C(N)O

| product | reaction energy (eV) | barrier (eV) | kind |
|---|---|---|---|
| CCC/C(O)=C\C(N)=O | -1.73 | 1.07 | [1,3] hydrogen shift |
| CCCC(=O)/C=C(\N)O | -1.69 | 1.33 | [1,3] hydrogen shift |
| CCCC#CC(=N)O.O | 0.18 | 1.48 | loss of water |